Easiest reactions found, calculated (electronic energies, gas phase; products apart; machine-learned potential)

C=C(O)[C@H]1N[C@H](F)S1
→ C=C(O)/C=[NH+]/C(F)[S-]: barrier 30.1 ± 0.6 kcal/mol, energy change 18.6 ± 0.6 kcal/mol
→ C=C(O)C([S-])/[NH+]=C\F: barrier 39.7 ± 0.6 kcal/mol, energy change 25.4 ± 0.6 kcal/mol
→ C=C(O)C1N=CS1.F: barrier 42.6 ± 0.6 kcal/mol, energy change 11.1 ± 0.6 kcal/mol
→ C=C(O)/C=[NH+]\C(F)[S-]: barrier 45.5 ± 0.6 kcal/mol, energy change 23.4 ± 0.6 kcal/mol
→ C=C(O)C=S.N=CF: barrier 46.9 ± 0.6 kcal/mol, energy change 7.3 ± 0.6 kcal/mol
→ C=C(O)C=N.FC=S: barrier 49.9 ± 2.1 kcal/mol, energy change 12.7 ± 0.6 kcal/mol
C/C=C/C(C)=C(/O)CC
→ C/C=C(O)\C(C)=C/CC: barrier 43.1 ± 0.4 kcal/mol, energy change 3.5 ± 0.4 kcal/mol
→ CC/C=C(\C)C(=O)CC: barrier 71.6 ± 0.4 kcal/mol, energy change -9.5 ± 0.4 kcal/mol
→ CCC1CCC(O)=C1C: barrier 98.2 ± 0.4 kcal/mol, energy change -13.3 ± 0.4 kcal/mol
F[C@H]1C(S)=CNC[C@@H]1Br
→ F[C@H]1[C@@H]2S[C@@H]2NC[C@@H]1Br: barrier 44.6 ± 0.7 kcal/mol, energy change 4.2 ± 0.6 kcal/mol
→ F.SC1=CC(Br)CN=C1: barrier 48.8 ± 0.7 kcal/mol, energy change 11.9 ± 0.6 kcal/mol
→ F.SC1=CNCC(Br)=C1: barrier 51.7 ± 0.7 kcal/mol, energy change 14.1 ± 0.7 kcal/mol
→ F[C@H]1C(=S)CNC[C@@H]1Br: barrier 62.2 ± 0.6 kcal/mol, energy change 6.6 ± 0.6 kcal/mol
→ FC1C(S)=C[NH2+]C[C-]1Br: barrier 75.4 ± 0.6 kcal/mol, energy change 71.8 ± 0.6 kcal/mol
C=C=C1CC(CN)=C1N
→ C=C=C=C(N)C(=C)CN: barrier 38.0 ± 0.6 kcal/mol, energy change 1.5 ± 0.6 kcal/mol
→ CC#CCC(=C=N)CN: barrier 51.0 ± 0.6 kcal/mol, energy change 2.3 ± 0.6 kcal/mol
→ C=C=C1CC(CN)C1=N: barrier 79.1 ± 0.6 kcal/mol, energy change -3.5 ± 0.6 kcal/mol
→ C=C=CCC(=C=N)CN: barrier 95.1 ± 0.6 kcal/mol, energy change 5.8 ± 0.6 kcal/mol